Addition: 15 computed examples (electronic energies, gas phase; relative to separate molecules; closed-shell steps only)

(reaction energy, barrier; kcal/mol)
BO.O=Cc1ccncc1>>OBOCc1ccncc1  -52.2 ± 0.7  15.2 ± 0.7
C=[N+](C)[O-].COCC=O>>C=[N+]([O-])CC(O)COC  -21.8 ± 0.6  20.6 ± 0.7
COCC=O.Oc1ccccc1>>COC[C@H](O)[C@@H]1C=CC=CC1=O  0.6 ± 0.5  21.6 ± 0.5
C=CC(=C)C.O=C[SiH3]>>CC(C)=CC[SiH2]C=O  -31.6 ± 0.6  30.3 ± 0.6
CS.O=CC=O>>CSC(O)C=O  -21.7 ± 0.4  32.7 ± 0.4
C=O.NO>>NOCO  -18.6 ± 0.3  33.4 ± 0.3
O=CC(=O)O.c1c[nH]cn1>>O=CC(=O)OC1CNC=N1  5.9 ± 0.7  35.4 ± 0.7
Cl.Clc1ccco1>>Cl[C@H]1C=CO[C@@H]1Cl  -4.6 ± 0.5  38.9 ± 0.5
NC=O.O>>NC(O)O  2.2 ± 0.3  40.7 ± 0.3
COc1ccco1.c1cc[nH]c1>>COC1=C[C@H]([C@@H]2C=CC=N2)CO1  2.7 ± 0.8  40.8 ± 0.9
C=C/C=C\OC.OCCc1ccco1>>C=CCC(OC)OCCc1ccco1  -15.2 ± 0.6  49.7 ± 0.6
C=CO.c1coc(C2CC2)c1>>C=C(O)[C@H]1C=C[C@H](C2CC2)O1  -6.5 ± 0.4  53.9 ± 0.5
NC(=O)C=O.P>>NC(=O)COP  -21.8 ± 0.4  56.7 ± 0.4
CSSC(O)(N=O)/N=[NH+]\[O-].FC1=CCCO1>>CSS[C@](N=O)(/N=[NH+]\[O-])O[C@H]1CCO[C@@H]1F  -17.2 ± 1.1  60.4 ± 1.1
O=CC1CC1.c1ccncc1>>C1=CCC(OC=C2CC2)N=C1  35.3 ± 0.8  70.6 ± 0.8